Retro-[2+2] cycloaddition, calculated barrier and reaction energy (gas phase, no zero-point energy; products apart; closed-shell steps only; from a machine-learned potential)

(barrier, reaction energy; kJ/mol)
- CNPCC#CC1CCO1 → C=CC#CCPNC.C=O: 229 ± 9, 34 ± 3
- C[C@H](F)[C@@H]1CN[C@@H]1N → C=CC(C)F.N=CN: 205 ± 3, 13 ± 2
- N[C@H]1[OH+][BH2-][C@H]1CCl → BO.N/C=C\CCl: 23 ± 2, -59 ± 2
- CC(C)C1(OCCl)SCS1 → C=S.CC(C)C(=S)OCCl: 174 ± 9, 65 ± 3
- C/C=C1/CC(F)O1 → C=C=CC.O=CF: 271 ± 2, 62 ± 2
- C=C1N(CCl)[C@H](C)[C@@]1(C)CS → C/C=C(\C)CS.C=C=NCCl: 294 ± 9, 125 ± 3
- C[C@H]1O[C@@H](C=S)N1C → C/N=C/C=S.CC=O: 155 ± 2, -9 ± 2
- C/C=C1\OC(O)S1 → CC=C=O.OC=S: 156 ± 2, 29 ± 2
- C/C=C1\OC(O)S1 → CC=C=S.O=CO: 119 ± 2, 3 ± 2
- O=C=C1COC1F → C=O.O=C=C=CF: 208 ± 2, 95 ± 2
- CCC1=C(CC)C(F)O1 → CCC#CCC.O=CF: 241 ± 3, 25 ± 3
- C#CC1(N)CCO1 → C#CC(=C)N.C=O: 170 ± 2, 47 ± 2